Isomers, calculated energies in kcal/mol (electronic energies, gas phase; best shapes found; from a machine-learned potential, ±0.6 kcal/mol)

isomer,energy
CCC#C/C(CCl)=N/C,0.0
C=NCC(Cl)=C=CCC,2.7
CC=C=C=C(Cl)CNC,13.6
CCC#CC1(Cl)CN1C,16.3
C=[N+](C)[C-](Cl)C#CCC,28.9

---

isomer,energy
C=C1CO[C@@](Cl)([C@@H](C)N)C1=N,0.0
C#CC(=N)[C@@](Cl)(OC)[C@@H](C)N,38.5
[CH-]=C1[NH2+][C@H](C)[C@](Cl)(OC)C1=N,66.7